[R]C=CC#N with hydroxylamine (addition): computed barriers for 9 substituents R (electronic energies, gas phase; relative to separate molecules; closed-shell steps only; lowest routes found; from a machine-learned potential, ±0.6 kcal/mol)

R = methoxymethyl: COC/C=C/C#N.NO → COC/C=C/C(=N)NO

barrier, reaction energy (kcal/mol)
- 4-pyridyl  50.4  -13.3
- oxiranyl  50.9  -13.1
- ethynyl  51.2  -13.5
- acetyl  51.9  -13.7
- mercapto  51.9  -13.2
- propargyl  52.2  -12.8
- H  52.4  -13.0
- methoxymethyl  52.5  -12.6
- dimethylamino  53.6  -11.8